Computed activation energies (gas phase, electronic energies; relative to separate molecules; from a machine-learned potential, ±0.8 kcal/mol)

reaction, barrier (kcal/mol)
CCC#CCC.CCC(=S)CS>>CC=C=C(CC)SC(CC)CS  23.4
CCC#CCC.CCC(=S)CS>>CC=C=C(CC)C(S)(CC)CS  25.3
CCC#CCC.CCC(=S)CS>>CC/C=C(\CC)S/C(=C/S)CC  28.5